Computed reactions, easiest found (gas phase, electronic energies; reactants and products apart; closed-shell steps only; from a machine-learned potential)

reaction, barrier, reaction energy (kcal/mol)
C=C=CC1CS1.CNC(O)C=S -> C#C[C@H](SC[C@H](O)NC)[C@@H]1CS1 | 24.6 ± 0.8 | -18.7 ± 0.9
C=C=CC1CS1.CNC(O)C=S -> CN[C@H](C=S)OC/C=C\[C@@H]1CS1 | 60.2 ± 0.8 | -22.5 ± 0.8
CC1(S)CCCC1 -> C=C1CCCC1.S | 62.0 ± 0.5 | 21.4 ± 0.5
CC1(S)CCCC1 -> CC1=CCCC1.S | 62.6 ± 0.5 | 17.9 ± 0.5
CC1(S)CCCC1 -> CCCCC(C)=S | 72.8 ± 0.5 | 11.0 ± 0.5
CC1(S)CCCC1 -> C[C@H]1CCC[C@H]1S | 80.3 ± 0.5 | 1.2 ± 0.5
CC1(S)CCCC1 -> SCC1CCCC1 | 87.7 ± 0.5 | 2.3 ± 0.5
CCCCC(C)=C(F)F -> C=C(C)C(F)F.C=CC | 58.8 ± 0.7 | 19.3 ± 0.6
CCCCC(C)=C(F)F -> C=C.CCC(C)=C(F)F | 96.0 ± 2.1 | 25.8 ± 0.6
CCCCC(C)=C(F)F -> CC1CCCCC1(F)F | 100.7 ± 0.6 | -31.5 ± 0.6
CCCCC(C)=C(F)F -> CCCC1C(C)=C1F.F | 111.8 ± 0.6 | 50.1 ± 0.6
CCCCC(C)=C(F)F -> CCCC/C(F)=C(\C)F | 128.3 ± 0.6 | 2.7 ± 0.6
C=CC1SN1C.O[C@H]1C[C@]1(O)S -> C[C@H](O[C@]1(S)C[C@@H]1O)[C@@H]1SN1C | 48.3 ± 0.9 | -20.8 ± 0.8
C=CC1SN1C.O[C@H]1C[C@]1(O)S -> CN1S[C@H]1CCS[C@@]1(O)C[C@@H]1O | 50.2 ± 0.9 | -23.9 ± 0.9